Computed activation energies (electronic energies, gas phase; closed-shell steps only; machine-learned potential, ±3 kJ/mol)

Clc1ccc([CH2:1][CH2:2][CH3:3])[cH:4]c1 → ClC1=C[CH2:4]C(=[CH2:1])C=C1.[CH2:2]=[CH2:3] (loss of ethylene): broken C1-C2, C3-H5; formed C4-H5; Ea = 320 kJ/mol

C[CH2:1]C[c:2]1cc[c:3](Cl)cc1 → C[C@@H:1]1C[C@@:2]12C=C[C@H:3](Cl)C=C2 (rearrangement): broken C1-H4; formed C1-C2, C3-H4; Ea = 372 kJ/mol

Clc1c[cH:3]c(CC[CH3:1])c[cH:2]1 → ClC1=C[CH:3]2C(=C[CH2:2]1)CC[CH2:1]2 (rearrangement): broken C1-H4; formed C1-C3, C2-H4; Ea = 413 kJ/mol